Computed reactant, transition state and product (gas phase, no zero-point energy; ±2 kJ/mol)

CCC(Cl)(Br)C(=O)Cl → CCC(Cl)(Cl)C(=O)Br

Start (Å)
C 1.75 -0.10 0.46
C 0.25 -0.39 0.45
C -0.54 0.40 -0.58
Cl 0.00 0.01 -2.23
Br -0.35 2.30 -0.28
C -2.04 0.06 -0.53
O -2.93 0.83 -0.35
Cl -2.37 -1.66 -0.74
H 1.95 0.94 0.68
H 2.22 -0.72 1.22
H 2.19 -0.35 -0.50
H -0.19 -0.17 1.43
H 0.08 -1.45 0.24

Saddle point (Å), 234 kJ/mol above the start
C 1.69 -0.09 0.45
C 0.23 -0.52 0.48
C -0.61 0.02 -0.66
Cl -0.04 -0.00 -2.27
Br -0.32 2.47 -0.17
C -1.92 0.55 -0.49
O -2.98 0.94 -0.38
Cl -2.08 -1.84 -0.80
H 1.81 0.97 0.63
H 2.21 -0.65 1.22
H 2.15 -0.33 -0.51
H -0.26 -0.22 1.41
H 0.16 -1.60 0.40

Product (Å), -2 kJ/mol from the start
C 1.26 -0.42 0.93
C -0.01 -0.92 0.25
C -0.51 -0.04 -0.89
Cl 0.74 0.16 -2.13
Br -1.43 2.62 -1.75
C -0.98 1.34 -0.38
O -1.10 1.59 0.77
Cl -1.95 -0.79 -1.62
H 1.11 0.55 1.38
H 1.53 -1.12 1.72
H 2.09 -0.37 0.23
H -0.83 -1.00 0.97
H 0.15 -1.91 -0.18

Changing bonds at start, saddle and product (Å; atoms numbered as listed): C3-Br5 1.94, 2.51, 2.94; C6-Cl8 1.77, 2.42, 2.64; C3-Cl8 2.76, 2.38, 1.78; Br5-C6 2.82, 2.51, 1.93